Computed reactions and their energies (gas phase, electronic energies; products apart; closed-shell steps only; from a machine-learned potential, ±1.8 kJ/mol)

C=NC(C)CC
* C/C=N/C.C=C, energy change +103 kJ/mol  (loss of ethylene)
* C=CCC.C=N, energy change +102 kJ/mol
* C#N.CCCC, energy change +15 kJ/mol  (loss of hydrogen cyanide)
* [C-]#[N+]C(C)CC.[H][H], energy change +122 kJ/mol  (loss of hydrogen)
* CC1CCCN1, energy change -43 kJ/mol
* CC1CCC=N1.[H][H], energy change +59 kJ/mol  (loss of hydrogen)